Computed reactions, easiest found (gas phase, electronic energies; products apart; closed-shell steps only; ±0.02 eV)

reaction, barrier, reaction energy (eV)
CCN(C)C(F)ON >> CCN(C)N.O=CF  2.29  -0.37
CCN(C)C(F)ON >> C=C.CNC(F)ON  3.29  0.97
CCN(C)C(F)ON >> C/N=C/ON.CCF  3.79  0.68
CCN(C)C(F)ON >> C/N=C\F.CCON  4.07  0.86
C/C(=C/CBr)C[SiH3] >> C=CC(=C)C.[SiH3]Br  1.42  -0.15
C/C(=C/CBr)C[SiH3] >> Br.C=C/C(C)=C\[SiH3]  1.60  0.84
C/C(=C/CBr)C[SiH3] >> C=C(C)/C=C/Br.[SiH4]  2.79  1.32
C/C(=C/CBr)C[SiH3] >> C=C(C)/C=C\Br.[SiH4]  2.93  1.45
C[C@@]12CC[C@]1(C(F)(F)Cl)CO2 >> C=C(CCC(C)=O)C(F)(F)Cl  1.81  -0.99
C[C@@]12CC[C@]1(C(F)(F)Cl)CO2 >> CC1=CCC1(CO)C(F)(F)Cl  2.73  -0.17
C[C@@]12CC[C@]1(C(F)(F)Cl)CO2 >> C=O.CC1=C(C(F)(F)Cl)CC1  2.77  0.76
C[C@@]12CC[C@]1(C(F)(F)Cl)CO2 >> C=C1CCC1(CO)C(F)(F)Cl  2.80  -0.16
C[C@@]12CC[C@]1(C(F)(F)Cl)CO2 >> C[C@]12CC[C@](F)(CO1)[C@@]2(F)Cl  3.26  -1.12